Calculated reactions, lowest barriers found (gas phase, electronic energies; relative to separate molecules; products apart, ions in contact; closed-shell steps only)

reaction, barrier, reaction energy (kcal/mol)
COC(N)(Cl)NC=N >> COC(=N)NC=N.Cl  3.7 ± 0.6  2.3 ± 0.6
COC(N)(Cl)NC=N >> CO/C(N)=[NH+]\C=N.[Cl-]  9.3 ± 0.6  -5.7 ± 0.6
COC(N)(Cl)NC=N >> COC(=N)/N=C\N.Cl  26.9 ± 0.6  3.0 ± 0.6
COC(N)(Cl)NC=N >> COC(N)(Cl)/N=C/N  50.5 ± 0.6  -1.8 ± 0.6
C=C(C)OBC.NCPN >> CBOC(C)CNPCN  76.6 ± 0.7  -14.9 ± 0.7
C/C(S)=C(\C)N(S)CCF >> C/C([N-]CCF)=C(\C)[SH+]S  31.2 ± 2.1  18.9 ± 0.7
C/C(S)=C(\C)N(S)CCF >> CC(=S)/C(C)=N/CCF.S  33.0 ± 0.7  -0.5 ± 0.7
C/C(S)=C(\C)N(S)CCF >> CC(=S)/C(C)=N\CCF.S  42.8 ± 0.7  1.0 ± 0.7
C/C(S)=C(\C)N(S)CCF >> C=CN(S)/C(C)=C(/C)S.F  65.3 ± 0.7  7.7 ± 0.7
C=C1ONC1=O.NOCCCl >> C=C(ON)C(=O)NOCCCl  33.1 ± 0.8  -26.1 ± 0.8
C=C1ONC1=O.NOCCCl >> CC1(NOCCCl)ONC1=O  41.2 ± 0.9  -30.9 ± 0.8
C=C1ONC1=O.NOCCCl >> C=C(NOCCCl)C(=O)NO  41.2 ± 0.8  -35.2 ± 0.8
C=C1ONC1=O.NOCCCl >> C=CONC(=O)NOCCCl  61.5 ± 0.8  -26.5 ± 0.8
CC(O)C(Br)Br >> Br.CC(Br)C=O  61.0 ± 0.5  9.1 ± 0.5
CC(O)C(Br)Br >> Br.C/C(O)=C\Br  63.8 ± 0.4  16.3 ± 0.5
CC(O)C(Br)Br >> CC=C(Br)Br.O  72.4 ± 0.4  16.3 ± 0.4
CC(O)C(Br)Br >> C=CC(Br)Br.O  74.5 ± 0.4  17.0 ± 0.4
CC(O)C(Br)Br >> CC(=O)C(Br)Br.[H][H]  93.4 ± 0.4  25.3 ± 0.4
CC(O)C(Br)Br >> BrCBr.CC=O  94.9 ± 0.4  17.6 ± 0.4
C=C(O)P(C)Cl.CC(O)/C=C/S >> C[C@@H](O)[C@@H](C=S)[C@](C)(O)P(C)Cl  25.9 ± 0.8  -23.8 ± 0.8
C=C(O)P(C)Cl.CC(O)/C=C/S >> C[C@@H](O)[C@H](C=S)C[C@H](O)P(C)Cl  26.9 ± 0.8  -20.8 ± 0.8
C=C(O)P(C)Cl.CC(O)/C=C/S >> C[C@@H](O)[C@H](C=S)[C@@](C)(O)P(C)Cl  27.6 ± 0.8  -21.0 ± 0.8
C=C(O)P(C)Cl.CC(O)/C=C/S >> C[C@@H](O)/C=C/S[C@](C)(O)P(C)Cl  34.7 ± 0.8  -22.3 ± 0.8
B[C@]12C[C@H]1C2.N#C[C@@H]1O[C@@H]1F >> F[C@H]1O[C@H]1/C=N\B[C@]12C[C@H]1C2  14.0 ± 0.8  -39.0 ± 0.8
B[C@]12C[C@H]1C2.N#C[C@@H]1O[C@@H]1F >> N#CC[C@@H](F)OB[C@]12C[C@H]1C2  34.9 ± 0.8  -83.8 ± 0.8
B[C@]12C[C@H]1C2.N#C[C@@H]1O[C@@H]1F >> N#C[C@@H](CF)OB[C@]12C[C@H]1C2  37.1 ± 0.8  -71.4 ± 0.8
COC(C)C(=N)ON >> C/C=C(/N)ON.C=O  65.4 ± 0.6  24.4 ± 0.6
COC(C)C(=N)ON >> C=CC(=N)ON.CO  73.1 ± 0.6  19.1 ± 0.6
COC(C)C(=N)ON >> COC(C)[C]N.N=O  76.8 ± 0.6  72.3 ± 2.1
COC(C)C(=N)ON >> CO/C(C)=C(/N)ON  91.7 ± 0.6  17.2 ± 0.6
CCC(=C=N)CCOC >> CCC(C#N)CCOC  50.1 ± 0.6  -27.3 ± 0.6
CCC(=C=N)CCOC >> CCC1(C=N)CCOC1  59.9 ± 2.1  -23.7 ± 0.6
CCC(=C=N)CCOC >> CCC1(C)CCOC1=N  76.4 ± 2.1  -42.8 ± 0.6
CCC(=C=N)CCOC >> C.C=C(C#N)CCOC  81.4 ± 0.6  -6.8 ± 0.6
CC(=O)C1(O)CCCNC1 >> CC(=O)C1=CCCNC1.O  79.9 ± 0.7  14.4 ± 0.7
CC(=O)C1(O)CCCNC1 >> CNCCCC(=O)C(C)=O  97.2 ± 0.7  12.0 ± 0.7
CC(=O)C1(O)CCCNC1 >> CCCNCC(=O)C(C)=O  99.0 ± 0.7  14.6 ± 0.7
CC(=O)C1(O)CCCNC1 >> C=NCCCC(O)C(C)=O  104.9 ± 0.7  19.6 ± 0.7
N/C(CC1(Cl)CS1)=N\C=O >> N=C(CC1(Cl)CS1)/N=C\O  9.1 ± 0.7  7.3 ± 0.7
N/C(CC1(Cl)CS1)=N\C=O >> N/C(C/C(Cl)=C\S)=N\C=O  51.8 ± 2.1  -1.0 ± 0.7
N/C(CC1(Cl)CS1)=N\C=O >> Cl.N/C(CC1=CS1)=N\C=O  56.4 ± 0.7  45.2 ± 0.7
N/C(CC1(Cl)CS1)=N\C=O >> NC(/C=C(/Cl)CS)=N\C=O  58.2 ± 0.7  0.0 ± 0.7
N/C(CC1(Cl)CS1)=N\C=O >> N=C(N)CC1(Cl)CS1.[C-]#[O+]  86.3 ± 0.7  10.9 ± 0.7
CN1C[C@@H](N)[C@@]1(C)CCl >> C/C(=C/N)CCl.C=NC  63.6 ± 2.1  12.1 ± 0.6